Computed reactions, easiest found (electronic energies, gas phase; products apart; closed-shell steps only; from a machine-learned potential)

**CNO[C@@H](C)[C@@]1(C)NCO1**

| product | barrier (kJ/mol) | reaction energy (kJ/mol) | kind |
|---|---|---|---|
| C=O.CNOC(C)C(C)=N | 175 ± 3 | 22 ± 3 | retro-[2+2] cycloaddition |
| C=N.CNOC(C)C(C)=O | 176 ± 3 | 0 ± 3 | retro-[2+2] cycloaddition |
| C=N.C[C@H](O)[C@@]1(C)NCO1 | 246 ± 3 | -70 ± 3 |  |

* * *

**CCN1N[C@@H]2CS[C@@]1(SC)C2**

| product | barrier (kJ/mol) | reaction energy (kJ/mol) | kind |
|---|---|---|---|
| CC[N-]NC1C[S+]=C(SC)C1 | 217 ± 9 | 187 ± 9 | ring opening |
| CCN(C)NC1CSC(=S)C1 | 270 ± 3 | 16 ± 3 |  |
| CC/N=N/C1C[SH+][C-](SC)C1 | 296 ± 3 | 241 ± 3 |  |
| C=C.CS[C@@]12C[C@@H](CS1)NN2 | 319 ± 3 | 99 ± 3 | loss of ethylene |
| CCN1NC=CC1(SC)SC | 351 ± 9 | 61 ± 3 |  |
| CCN1N=CCC1(SC)SC | 443 ± 3 | 10 ± 3 |  |

* * *

**C=C(O)N(C)C(C)(N)F**

| product | barrier (kJ/mol) | reaction energy (kJ/mol) | kind |
|---|---|---|---|
| C=C(O)N(C)C(C)=N.F | 135 ± 3 | 53 ± 3 | loss of hydrogen fluoride |
| C=C=O.CNC(C)(N)F | 165 ± 3 | 70 ± 3 | loss of ketene |
| C/N=C(/C)O.CC(=N)F | 176 ± 3 | 23 ± 3 |  |
| C=C([O-])[NH+](C)C(C)(N)F | 212 ± 3 | 77 ± 3 |  |
| C/N=C(\C)O.C=C(N)F | 245 ± 3 | 66 ± 3 |  |

* * *

**NCCN=C=C=C=O**

| product | barrier (kJ/mol) | reaction energy (kJ/mol) | kind |
|---|---|---|---|
| C=CN.N#CC=C=O | 201 ± 2 | -1 ± 2 |  |
| C=N.C=NC=C=C=O | 270 ± 3 | 163 ± 2 |  |
| C=CN.N=C=C=C=O | 289 ± 2 | 67 ± 2 |  |
| NC/C=N/C#CC=O | 316 ± 3 | 78 ± 2 | [1,5] hydrogen shift |
| C=N.CN=C=C=C=O | 322 ± 9 | 98 ± 2 |  |